Loss of formaldehyde, calculated (gas phase, electronic energies; products apart; closed-shell steps only; machine-learned potential)

(reaction energy, barrier; kcal/mol)
- Cc1cc(CO)n(C)c1 → C=O.Cc1ccn(C)c1: +21.9 ± 0.6, 72.5 ± 0.6
- COC(F)(CN)CO → C=O.COC(F)CN: +21.8 ± 0.6, 87.7 ± 0.6
- C/C=C(\CC)OCO → C/C=C(/O)CC.C=O: +15.3 ± 0.3, 48.7 ± 0.3
- COC#CC(O)OC → C=O.COC=C=CO: +3.8 ± 0.3, 44.0 ± 0.3
- C=C(N(C)CO)C(C)(C)CO → C=C(NC)C(C)(C)CO.C=O: +11.9 ± 0.8, 36.4 ± 0.8
- C[C@H]1NOC[C@]1(C)NO → C/C(N)=C(\C)NO.C=O: -6.2 ± 0.7, 65.7 ± 0.6
- C=C(F)[C@H](C)[C@@H](C)CO → C=C(F)C(C)CC.C=O: +18.6 ± 0.6, 93.8 ± 0.6
- C=C1CCB(CO)O1 → C=C1CCBO1.C=O: +26.0 ± 0.6, 133.1 ± 0.6
- C=C(N(C)CO)C(C)(C)CO → C/N=C(/C)C(C)(C)CO.C=O: +15.9 ± 0.8, 34.7 ± 0.8
- C#CC(=C)C(O)(CC)CO → C#C/C(C)=C(/O)CC.C=O: +17.3 ± 0.4, 45.0 ± 0.4